Calculated reactions, lowest barriers found (gas phase, electronic energies; relative to separate molecules; products apart, ions in contact)

Start: C[C@H]1[C@H](CS)[Si@H]1F
- C=C[C@H](C)[Si@H](F)S: activation energy 1.27 ± 0.02 eV; ΔE = -1.78 ± 0.02 eV
- C/C=C/CS[SiH2]F: activation energy 1.73 ± 0.02 eV; ΔE = -1.32 ± 0.02 eV
- CC[C@@H]1CS[Si@H]1F: activation energy 1.78 ± 0.02 eV; ΔE = -1.89 ± 0.02 eV

---

Start: COC(=O)NC(C)(N)N
- CO/C([O-])=N/C(C)(N)[NH3+]: activation energy 1.92 ± 0.03 eV; ΔE = 1.52 ± 0.03 eV
- COC(=O)/N=C(/C)N.N: activation energy 2.20 ± 0.03 eV; ΔE = 0.35 ± 0.03 eV
- COC(=O)NC(C)=N.N: activation energy 2.33 ± 0.03 eV; ΔE = 0.48 ± 0.03 eV

---

Start: CC(=O)[C@]1(C)COB2C[C@@H]21
- C/C(O)=C(\C)COB1C=C1: activation energy 2.00 ± 0.03 eV; ΔE = -0.01 ± 0.03 eV
- C=CB1OCC1(C)C(C)=O: activation energy 2.28 ± 0.03 eV; ΔE = -1.26 ± 0.03 eV

---

Start: C=C=C1SB1S.OC(=S)C1CN1
- C=C1C(=S)B(S)S[C@]1(O)[C@H]1CN1: activation energy 0.41 ± 0.04 eV; ΔE = -2.29 ± 0.04 eV
- C#C[C@]1([C@@](O)(S)[C@H]2CN2)SB1S: activation energy 1.46 ± 0.04 eV; ΔE = -0.41 ± 0.04 eV

---

Start: OC1(F)CCCC1
- F.O=C1CCCC1: activation energy 1.74 ± 0.02 eV; ΔE = 0.31 ± 0.02 eV
- F.OC1=CCCC1: activation energy 2.25 ± 0.02 eV; ΔE = 0.81 ± 0.02 eV
- CCCCC(=O)F: activation energy 3.45 ± 0.02 eV; ΔE = -0.16 ± 0.02 eV
- FC1=CCCC1.O: activation energy 3.46 ± 0.02 eV; ΔE = 0.97 ± 0.02 eV

---

Start: FC(Cl)N=S
- F/C=N/SCl: activation energy 1.67 ± 0.09 eV; ΔE = -1.03 ± 0.09 eV
- FC1SN1Cl: activation energy 2.03 ± 0.09 eV; ΔE = 0.58 ± 0.09 eV
- F/C(Cl)=[NH+]/[S-]: activation energy 2.15 ± 0.09 eV; ΔE = -0.24 ± 0.09 eV
- F/C(Cl)=[NH+]\[S-]: activation energy 2.18 ± 0.09 eV; ΔE = -0.21 ± 0.09 eV
- FS/N=C/Cl: activation energy 2.20 ± 0.09 eV; ΔE = -0.64 ± 0.09 eV
- F/C(Cl)=N/S: activation energy 2.47 ± 0.09 eV; ΔE = -0.95 ± 0.09 eV
- FN1SC1Cl: activation energy 3.04 ± 0.09 eV; ΔE = 1.41 ± 0.09 eV

---

Start: CC(OBr)C(C)(N)N
- CC(N)=[NH2+].CC=O.[Br-]: activation energy 1.18 ± 0.09 eV; ΔE = -1.74 ± 0.03 eV
- CC(=N)C(C)OBr.N: activation energy 2.45 ± 0.02 eV; ΔE = 0.54 ± 0.02 eV

---

Start: C=C(C)N/N=C/CC
- CC(C)=N.CCC#N: activation energy 1.71 ± 0.03 eV; ΔE = -0.95 ± 0.02 eV
- CC/C=N/N=C(C)C: activation energy 2.43 ± 0.02 eV; ΔE = -0.40 ± 0.02 eV
- C=C(C)[NH2+]/N=[C-]/CC: activation energy 2.72 ± 0.02 eV; ΔE = 2.56 ± 0.02 eV
- C=C=C.CCCN=N: activation energy 3.48 ± 0.03 eV; ΔE = 1.84 ± 0.02 eV

---

Start: C[Si]1(S)CC1.NOC(N)=C=S
- C[Si]1(S)CC1.N=C(C=S)ON: activation energy 0.36 ± 0.09 eV; ΔE = -0.98 ± 0.03 eV

---

Start: C/C(Cl)=N/CN.C=NC(C)C=O
- C[C@H](C=O)NC[C@](C)(Cl)/N=C/N: activation energy 1.65 ± 0.04 eV; ΔE = -1.27 ± 0.04 eV
- C=N[C@H](C)[C@H](O)[C@@](C)(Cl)/N=C/N: activation energy 1.82 ± 0.04 eV; ΔE = -1.04 ± 0.04 eV

---

Start: C=C(C)C1N/C1=C\N
- C=C(C)/C=C(/[NH-])C=[NH2+]: activation energy 0.84 ± 0.02 eV; ΔE = -0.15 ± 0.02 eV
- C=C(C)/C=[NH+]\[C-]=C/N: activation energy 2.30 ± 0.03 eV; ΔE = 0.87 ± 0.02 eV
- CC(C)=CN=C=CN: activation energy 2.44 ± 0.02 eV; ΔE = -0.50 ± 0.02 eV
- C=C(C)[C@H]1N[C@@H]1C=N: activation energy 2.67 ± 0.03 eV; ΔE = -0.58 ± 0.03 eV

---

Start: C=C(C)/C(N)=C(/CC)NC
- CC/C(=N/C)C(N)=C(C)C: activation energy 1.68 ± 0.03 eV; ΔE = -0.34 ± 0.03 eV
- CC/C(=N\C)[C@]1(N)C[C@H]1C: activation energy 2.84 ± 0.09 eV; ΔE = 0.21 ± 0.03 eV